[1,5] hydrogen shift, calculated barrier (gas phase, electronic energies; closed-shell steps only)

(barrier; kcal/mol)
CO/C=C(/C)C(=O)C(C)=C=N → CO/C=C(C)\C(O)=C(/C)C#N: 27.9 ± 0.8
CC1=CC=C(CBr)C1 → CC1C=CC(CBr)=C1: 30.5 ± 0.6
S=CC(=S)C1=NC1 → S=C/C(S)=C1C=N/1: 58.9 ± 0.7
CPOC1=C(F)N=C(Cl)C1 → CPOC1C=C(Cl)N=C1F: 35.8 ± 0.7
CC1=CC=C(CBr)C1 → CC1=CC(CBr)C=C1: 32.4 ± 0.6
C/C=C(CCC)\C(C)=C\O → C=C/C(CCC)=C(/C)CO: 40.8 ± 0.5
C=C(C=O)/C(C)=N\CCOC → COC/C=N/C(C)=C(\C)C=O: 31.7 ± 0.8
CC1CC(=S)C(=O)N=C1N=O → CC1=C(N=O)N=C(O)C(=S)C1: 78.7 ± 2.1
CC1=CC=C(CBr)C1 → C=C1C=CC(CBr)C1: 77.1 ± 0.6
C/C=C(/C)C#CN=O → C=CC(C)=C=CN=O: 44.6 ± 0.6
C=C1CC(C)=CC1=C=O → C=C1C=C(C)C=C1C=O: 72.8 ± 0.4
CNOC1=C(C)CN=C1 → CNOC1=CN=CC1C: 32.3 ± 0.6
N#CC(F)=C1CCCC1 → N=C=C(F)C1=CCCC1: 62.8 ± 0.6
CO/C(O)=C(/C#N)C(C)N → COC(=O)C(=C=N)C(C)N: 38.9 ± 0.7
CC/C(C)=[O+]/COC → C=C(CC)OC[OH+]C: 30.7 ± 0.3
CC(C)=C=C=O → C=C(C)C#CO: 77.3 ± 0.2
COC1=CCN=C1C → COC1=C(C)N=CC1: 36.2 ± 0.6
C#C/C(=N\C)C(S)(C#N)NC → C=C=C(N=C)C(S)(C#N)NC: 45.7 ± 0.8